Calculated reactions, lowest barriers found (electronic energies, gas phase; from a machine-learned potential)

**C=C1CCCNCC1**

| product | barrier (kcal/mol) | reaction energy (kcal/mol) | kind |
|---|---|---|---|
| C=NCCCC(=C)C | 51.5 ± 0.6 | +10.9 ± 0.6 |  |
| CC12CCCN1CC2 | 68.6 ± 0.6 | +2.1 ± 0.6 |  |
| C[C@]12CCCN[C@H]1C2 | 70.5 ± 2.1 | +2.9 ± 0.6 |  |
| C[C@]12CCNC[C@H]1C2 | 95.6 ± 0.6 | +2.4 ± 0.6 |  |
| C=NCCC(=C)CC | 102.9 ± 0.6 | +11.9 ± 0.6 |  |